Calculated reaction energies (gas phase, electronic energies; products apart; ±2 kJ/mol)

**O=CC/N=C/CO**

| product | reaction energy (kJ/mol) | kind |
|---|---|---|
| O/C=C\N1CC1O | 80 |  |
| C=CO.N#CCO | 48 |  |
| OCC1N=CCO1 | -25 |  |
| O/C=C/N=C/CO | 15 | [1,3] hydrogen shift |
| O=CCN/C=C/O | 23 | [1,3] hydrogen shift |
| C/N=C/CO.[C-]#[O+] | -7 | loss of carbon monoxide |
| C=C/N=C/C=O.O | 39 | loss of water |
| C=NCC=O.C=O | 104 | loss of formaldehyde |